Lowest calculated barriers found (electronic energies, gas phase; machine-learned potential, ±4 kJ/mol)

From O=C1OC(O)[BH-]1Oc1[nH+]sn(S)[nH]o1

| product | barrier (kJ/mol) | reaction energy (kJ/mol) |
|---|---|---|
| O=COC(O)BOc1nsn(S)[nH]o1 | 128 | -55 |